Isomers by computed energy, kJ/mol (electronic energies, gas phase; best shapes found; ±3 kJ/mol)

isomer,energy
CB1CCC=NC1,0
C=C/C=N\CBC,118
CB1CC[C]NC1,143
C/B=C/N=C\CC,176

---

isomer,energy
[C-]#[N+]/C(F)=C(\C)CC,0
CCC(C)=C=N[C]F,170
CC[C@]1(C)C2=N[C@]21F,179

---

isomer,energy
CC1=C(/C(N)=C(\N)F)C(Cl)C1,0
C=C(C)C(=C\Cl)/C(N)=C(\N)F,8
CC1(C)/C(=C\Cl)C1(N)C(=N)F,48

---

isomer,energy
CC1(C)CSC(Cl)C1=O,0
CC(C)(CCl)C(=O)C=S,86
CCC(C)(Cl)C(=O)C=S,91
CC(C)(CCl)C(O)=C=S,144